Lowest calculated barriers found (gas phase, no zero-point energy; products apart; ±0.6 kcal/mol)

**C=C(C)C(C)OC(N)=O**
→ C/C=C(\C)COC(N)=O: activation energy 42.0 kcal/mol; energy change 1.7 kcal/mol  ([3,3] sigmatropic shift)
→ C=C(C)C(C)O.N=C=O: activation energy 55.1 kcal/mol; energy change 23.3 kcal/mol  (loss of isocyanic acid)
→ CC1OC(=N)OC1(C)C: activation energy 64.3 kcal/mol; energy change 5.2 kcal/mol
→ C/C=C(/C)COC(N)=O: activation energy 64.7 kcal/mol; energy change 1.8 kcal/mol  ([1,3] shift of a group)
→ CC1OC(=O)NC1(C)C: activation energy 68.3 kcal/mol; energy change -13.8 kcal/mol